Calculated reaction path (gas phase, no zero-point energy; ±0.7 kcal/mol)

CC1=C(N)CC(C)(S)OC1 → CC(=S)C/C(N)=C(/C)CO

23
reactant, positions in Å
C 1.594 -2.091 0.920
C 0.669 -1.063 0.343
C -0.213 -0.339 1.045
N -0.490 -0.509 2.409
C -1.091 0.673 0.373
C -0.577 1.048 -1.011
C -1.633 1.765 -1.826
S 0.853 2.203 -0.895
O -0.267 -0.126 -1.724
C 0.769 -0.898 -1.146
H 1.686 -2.021 2.003
H 1.258 -3.103 0.682
H 2.597 -1.978 0.504
H -0.675 0.358 2.889
H 0.187 -1.058 2.912
H -1.168 1.572 0.989
H -2.100 0.263 0.267
H -1.227 2.067 -2.790
H -1.991 2.645 -1.296
H -2.464 1.082 -1.996
H 1.479 1.565 0.103
H 1.740 -0.455 -1.407
H 0.711 -1.871 -1.634

23
transition state, 39 kcal/mol above the reactant
C 1.753 -1.950 1.003
C 0.649 -1.124 0.417
C -0.185 -0.335 1.113
N -0.231 -0.209 2.494
C -1.192 0.459 0.336
C -0.546 1.252 -0.795
C -1.548 1.742 -1.810
S 0.702 2.438 -0.270
O 0.425 0.314 -1.552
C 0.475 -1.069 -1.066
H 2.084 -1.552 1.963
H 1.457 -2.989 1.166
H 2.621 -1.955 0.345
H -0.407 0.736 2.797
H 0.562 -0.601 2.976
H -1.707 1.174 0.975
H -1.952 -0.213 -0.076
H -1.036 2.246 -2.624
H -2.215 2.454 -1.327
H -2.142 0.914 -2.203
H 1.226 1.043 -1.132
H 1.307 -1.524 -1.596
H -0.453 -1.521 -1.423

23
product, +14 kcal/mol relative to the reactant
C 1.703 -1.996 1.058
C 0.620 -1.215 0.369
C -0.076 -0.228 0.964
N 0.050 0.146 2.306
C -1.144 0.532 0.233
C -0.716 1.835 -0.404
C -1.613 2.287 -1.511
S 0.582 2.688 0.075
O 0.514 -0.505 -1.983
C 0.340 -1.587 -1.063
H 2.047 -1.530 1.979
H 1.373 -3.007 1.310
H 2.572 -2.098 0.406
H 0.031 1.150 2.419
H 0.866 -0.231 2.761
H -1.949 0.778 0.936
H -1.593 -0.086 -0.546
H -1.360 3.289 -1.845
H -2.655 2.255 -1.185
H -1.511 1.584 -2.341
H 1.263 0.010 -1.672
H 0.989 -2.419 -1.347
H -0.689 -1.919 -1.206

Bond lengths, start to saddle to product (Å; atoms in order): C6-O9 1.41, 1.55, 3.08; S8-H21 1.34, 1.72, 3.27; O9-H21 3.04, 1.16, 0.96